Computed reactant, transition state and product (electronic energies, gas phase; ±0.6 kcal/mol)

CCC(C)/C(C)=C(/N)CBr → C/C=C(\C)C(N)CBr.C=C (loss of ethylene)

Reactant (Å):
C 1.67 0.69 1.63
C 0.71 1.63 0.91
C -0.52 0.91 0.34
C -1.48 1.91 -0.29
C -0.11 -0.17 -0.63
C 0.74 0.24 -1.80
C -0.43 -1.47 -0.49
N -0.02 -2.45 -1.41
C -1.33 -2.01 0.56
Br -0.32 -3.11 1.86
H 2.07 -0.07 0.95
H 2.51 1.23 2.06
H 1.16 0.16 2.44
H 0.37 2.40 1.60
H 1.24 2.15 0.10
H -1.02 0.46 1.20
H -1.03 2.41 -1.15
H -2.39 1.42 -0.64
H -1.76 2.68 0.43
H 1.80 -0.01 -1.63
H 0.43 -0.25 -2.72
H 0.70 1.31 -1.97
H 0.84 -2.23 -1.88
H 0.07 -3.36 -0.98
H -1.82 -1.26 1.15
H -2.06 -2.70 0.14

Transition state (Å), 63 kcal/mol above it:
C 1.50 0.26 1.55
C 0.81 1.43 1.19
C -0.90 0.95 0.08
C -1.32 2.30 -0.43
C -0.42 -0.06 -0.74
C 0.15 0.26 -2.09
C 0.01 -1.29 -0.13
N 0.68 -2.24 -0.96
C -0.98 -1.98 0.78
Br -0.09 -3.13 2.09
H 0.82 -0.73 0.72
H 2.47 0.07 1.12
H 1.34 -0.17 2.53
H 0.20 1.93 1.93
H 1.25 2.09 0.45
H -1.42 0.64 0.98
H -0.59 2.73 -1.11
H -2.28 2.24 -0.96
H -1.45 2.99 0.40
H 1.22 0.51 -2.03
H 0.05 -0.60 -2.76
H -0.35 1.11 -2.55
H 1.47 -1.83 -1.44
H 1.03 -3.01 -0.40
H -1.58 -1.30 1.36
H -1.61 -2.65 0.20

Product (Å), at 28 kcal/mol:
C 3.05 0.59 1.82
C 2.45 1.67 1.31
C -1.18 1.12 0.03
C -1.80 2.35 -0.57
C -0.87 -0.02 -0.60
C -1.09 -0.27 -2.06
C -0.25 -1.15 0.20
N 1.06 -1.47 -0.35
C -1.15 -2.37 0.11
Br -0.49 -3.82 1.25
H -0.21 -0.84 1.25
H 3.90 0.14 1.33
H 2.70 0.13 2.73
H 1.60 2.12 1.79
H 2.80 2.12 0.39
H -0.96 1.18 1.09
H -1.93 2.26 -1.64
H -2.78 2.53 -0.13
H -1.19 3.23 -0.36
H -0.28 -0.88 -2.45
H -2.02 -0.82 -2.23
H -1.15 0.65 -2.63
H 1.70 -0.71 -0.15
H 1.43 -2.29 0.11
H -2.15 -2.16 0.46
H -1.17 -2.78 -0.90

Bond lengths, start to saddle to product (Å; atoms in order): C1-H11 1.09, 1.46, 3.61; C2-C3 1.53, 2.09, 3.89; C7-H11 3.21, 1.30, 1.10


CC(=O)CC1C=C(C(C)=O)C1 → C=C(/C=C/CC(C)=O)C(C)=O (ring opening)

Reactant (Å):
C 0.34 -0.22 0.89
C -0.88 -0.58 1.33
C -1.22 -1.41 0.11
C 0.20 -0.98 -0.41
C -1.65 -0.31 2.56
C -1.01 0.58 3.59
O -2.75 -0.80 2.71
C 0.21 -0.16 -1.68
C 1.57 0.44 -1.99
C 1.66 1.29 -3.23
O 2.53 0.25 -1.27
H 1.15 0.37 1.29
H -1.35 -2.47 0.29
H -2.05 -1.04 -0.49
H 0.90 -1.82 -0.50
H -1.64 0.62 4.47
H -0.87 1.58 3.18
H -0.02 0.20 3.86
H -0.10 -0.76 -2.54
H -0.51 0.66 -1.60
H 1.34 0.71 -4.10
H 0.99 2.14 -3.14
H 2.68 1.63 -3.37

Transition state (Å), 35 kcal/mol above it:
C -0.23 0.09 0.62
C -1.24 -0.58 1.28
C -1.90 -1.34 0.27
C -0.03 -0.64 -0.57
C -1.51 -0.69 2.73
C -0.67 0.14 3.66
O -2.37 -1.45 3.14
C 0.33 -0.01 -1.89
C 1.73 0.58 -1.92
C 2.07 1.38 -3.15
O 2.52 0.42 -1.02
H 0.26 1.03 0.87
H -2.30 -2.33 0.47
H -2.35 -0.80 -0.55
H 0.25 -1.68 -0.45
H -1.16 0.20 4.63
H -0.50 1.14 3.26
H 0.31 -0.33 3.77
H 0.26 -0.74 -2.70
H -0.37 0.79 -2.15
H 1.74 0.87 -4.05
H 1.53 2.33 -3.11
H 3.14 1.57 -3.19

Product (Å), at -4 kcal/mol:
C -0.96 0.00 0.18
C -1.70 -0.89 1.09
C -2.33 -1.99 0.67
C -0.15 -0.43 -0.79
C -1.75 -0.55 2.55
C -0.88 0.58 3.04
O -2.45 -1.19 3.32
C 0.58 0.47 -1.73
C 2.09 0.34 -1.63
C 2.88 1.08 -2.68
O 2.63 -0.32 -0.77
H -1.09 1.07 0.31
H -2.84 -2.62 1.39
H -2.36 -2.26 -0.38
H 0.03 -1.49 -0.89
H -0.90 0.61 4.12
H -1.26 1.53 2.65
H 0.14 0.46 2.68
H 0.30 0.28 -2.76
H 0.32 1.52 -1.54
H 2.79 0.54 -3.63
H 2.49 2.08 -2.84
H 3.93 1.12 -2.40

Bond lengths, start to saddle to product (Å; atoms in order): C3-C4 1.57, 2.17, 3.06